Computed reactions, easiest found (electronic energies, gas phase; reactants and products apart; from a machine-learned potential, ±0.8 kcal/mol)

Reactant: CC[C@@H](F)[C@](C)(O)Br
Product: Br.CCC(F)C(C)=O
Barrier: 30.7 kcal/mol
Reaction energy: +10.9 kcal/mol

Reactant: CC[C@@H](F)[C@](C)(O)Br
Product: Br.C=C(O)C(F)CC
Barrier: 35.4 kcal/mol
Reaction energy: +22.1 kcal/mol

Reactant: CC[C@@H](F)[C@](C)(O)Br
Product: Br.CC/C(F)=C(\C)O
Barrier: 35.7 kcal/mol
Reaction energy: +20.5 kcal/mol

Reactant: CC[C@@H](F)[C@](C)(O)Br
Product: C/C=C/C(C)(O)Br.F
Barrier: 57.5 kcal/mol
Reaction energy: +13.6 kcal/mol

Reactant: CC[C@@H](F)[C@](C)(O)Br
Product: C=C(Br)C(F)CC.O
Barrier: 78.6 kcal/mol
Reaction energy: +20.3 kcal/mol

Reactant: CC[C@@H](F)[C@](C)(O)Br
Product: CC/C(F)=C(/C)Br.O
Barrier: 85.0 kcal/mol
Reaction energy: +17.8 kcal/mol

* * *

Reactant: CNN(S)CN.FC12C=C1C2
Product: CNN(CN)SC1C=C(F)C1
Barrier: 5.7 kcal/mol
Reaction energy: -65.9 kcal/mol

Reactant: CNN(S)CN.FC12C=C1C2
Product: CN(C1C=C(F)C1)N(S)CN
Barrier: 18.2 kcal/mol
Reaction energy: -63.4 kcal/mol

* * *

Reactant: C/C=C(/OC=S)[SiH2]C(=N)OC
Product: COC(=N)[SiH2]C(=O)C(C)C=S
Barrier: 53.5 kcal/mol
Reaction energy: -3.7 kcal/mol

Reactant: C/C=C(/OC=S)[SiH2]C(=N)OC
Product: C/C=C(/O)[SiH2]/C(=N/C=S)OC
Barrier: 54.9 kcal/mol
Reaction energy: +4.7 kcal/mol

Reactant: C/C=C(/OC=S)[SiH2]C(=N)OC
Product: C/C=C(/OC=S)[SiH2]C#N.CO
Barrier: 57.5 kcal/mol
Reaction energy: +3.8 kcal/mol

Reactant: C/C=C(/OC=S)[SiH2]C(=N)OC
Product: CC=C=[SiH]C(=N)OC.OC=S
Barrier: 80.8 kcal/mol
Reaction energy: +39.1 kcal/mol

Reactant: C/C=C(/OC=S)[SiH2]C(=N)OC
Product: COC1=N[C@@H](C)[C@@H](OC=S)[SiH2]1
Barrier: 98.7 kcal/mol
Reaction energy: -11.1 kcal/mol